Isomers by computed energy, kcal/mol (electronic energies, gas phase; best shapes found; ±0.5 kcal/mol)

CCC(=N)C1SC1(C)C < CCC(=N)C(S)=C(C)C < C=C(C)/C(S)=C(\N)CC < CCC1(N)SC1=C(C)C
0.0, 3.7, 6.1, 7.6

C=C(Cl)C(=O)[C@@H]1O[C@@H]1C < C=CO/C=C(/O)C(=C)Cl < C=C(Cl)[C@]1(O)C[C@H]2O[C@H]21 < C=C(Cl)C1(O)C[C]OC1
0.0, 11.1, 19.9, 30.0

C=C(OC)C(=O)S < C=C(OC)C(O)=S < COC1(C)SC1=O
0.0, 3.6, 7.0

CCC(F)OCNC < CNCOCC(C)F < CNCOC(C)CF
0.0, 5.0, 6.0

COC(=O)C/C(C=O)=C/O < COC1(O)CC(C=O)=CO1 < CO[C@H]1CC(=C=O)[C@H](O)O1 < CO[C@]1(O)CC(=C=O)[C@H]1O
0.0, 13.2, 26.4, 41.2

C#CC1=CSS1 < C#CC(=S)C=S < C#CC(S)=C=S < C#C[C@@]12S[C@@H]1S2
0.0, 9.4, 13.0, 32.5